Lowest calculated barriers found (electronic energies, gas phase; reactants and products apart; machine-learned potential)

{"reactant": "FC1=CCC1S.O/C=C/CBr", "reactions_kcal_mol": [{"product": "O=C[C@H](CBr)[C@@]1(F)CC[C@@H]1S", "barrier": 28, "reaction_energy": -36, "error": 1, "type": "addition"}, {"product": "O=C[C@H](CBr)[C@]1(F)CC[C@H]1S", "barrier": 30, "reaction_energy": -37, "error": 1, "type": "addition"}, {"product": "O=C[C@H](CBr)[C@@]1(F)CC[C@H]1S", "barrier": 30, "reaction_energy": -36, "error": 1, "type": "addition"}, {"product": "O=C[C@H](CBr)[C@@H]1C[C@@H](S)[C@H]1F", "barrier": 33, "reaction_energy": -34, "error": 1, "type": "addition"}, {"product": "O=C[C@H](CBr)[C@H]1C[C@H](S)[C@@H]1F", "barrier": 34, "reaction_energy": -35, "error": 1, "type": "addition"}, {"product": "O[C@H](/C=C\\Br)[C@@]1(F)CC[C@H]1S", "barrier": 38, "reaction_energy": -28, "error": 1, "type": "addition"}, {"product": "O[C@H](/C=C\\Br)[C@@H]1C[C@H](S)[C@H]1F", "barrier": 40, "reaction_energy": -26, "error": 1, "type": "addition"}]}


{"reactant": "CC[C@](C)(S)[C@@H](C)Cl", "reactions_kcal_mol": [{"product": "CC[C@@](C)(Cl)[C@H](C)S", "barrier": 41, "reaction_energy": -1, "error": 1}, {"product": "C=CC(C)(S)CC.Cl", "barrier": 52, "reaction_energy": 21, "error": 1, "type": "loss of hydrogen chloride"}, {"product": "C=C(CC)C(C)Cl.S", "barrier": 65, "reaction_energy": 21, "error": 1, "type": "loss of hydrogen sulfide"}, {"product": "CC/C(C)=C(/C)Cl.S", "barrier": 69, "reaction_energy": 20, "error": 1, "type": "loss of hydrogen sulfide"}, {"product": "CCC(C)=S.CCCl", "barrier": 79, "reaction_energy": 20, "error": 1}, {"product": "CC.CC(=S)C(C)Cl", "barrier": 80, "reaction_energy": 20, "error": 1, "type": "loss of ethane"}, {"product": "C.CCC(=S)C(C)Cl", "barrier": 88, "reaction_energy": 18, "error": 2, "type": "loss of methane"}, {"product": "CCC(C)C(C)=S.Cl", "barrier": 97, "reaction_energy": 15, "error": 1, "type": "loss of hydrogen chloride"}, {"product": "CCC(C)(C)C(S)Cl", "barrier": 97, "reaction_energy": 4, "error": 1}]}


{"reactant": "C/C=N\\[C@H](C(C)=N)[C@@](C)(N)O", "reactions_kcal_mol": [{"product": "C/C=N\\C(C(C)=N)C(C)=O.N", "barrier": 39, "reaction_energy": 8, "error": 1, "type": "loss of ammonia"}, {"product": "C/C=N\\C(C(C)=N)C(C)=N.O", "barrier": 59, "reaction_energy": 13, "error": 1, "type": "loss of water"}, {"product": "C=C=N.CC/N=C/C(C)(N)O", "barrier": 70, "reaction_energy": 31, "error": 1}, {"product": "C.C/C=N\\C(C(C)=N)C(N)=O", "barrier": 76, "reaction_energy": -4, "error": 1, "type": "loss of methane"}, {"product": "C[C@H]1N[C@H](C)N=C1[C@@](C)(N)O", "barrier": 77, "reaction_energy": -15, "error": 1}]}